Calculated relative energies of isomers, eV (electronic energies, gas phase; best shapes found; from a machine-learned potential, ±0.02 eV)

CC(C)=CC=C(C)C < C=CC(C)(C)C(=C)C < CC1(C)C=CC1(C)C
0.00, 0.38, 0.63

---

CC[C@@]1(Br)CCN[C@H]1F < CCC(Br)CC/N=C\F < C=N[C@@H](F)[C@@](C)(Br)CC
0.00, 0.54, 0.71

---

C/N=C/CC(F)Cl < C/N=C/C(Cl)CF < CNC(Cl)/C=C/F < CN/C=C(/Cl)CF
0.00, 0.12, 0.22, 0.32

---

CC1CSP1C < CP(C)C1CS1 < CP(C)CC=S < CP(C)/C=C\S
0.00, 0.46, 0.50, 0.54